Computed barriers and reaction energies (gas phase, electronic energies; products apart; closed-shell steps only; machine-learned potential, ±3 kJ/mol)

reactant: COC(F)[CH2:1]/C(Cl)=C/[CH2:2][Cl:3]
product: COC(F)/[CH:1]=C(/Cl)C=[CH2:2].[ClH:3]
bonds: broken C1–H4, C2–Cl3; formed Cl3–H4
barrier: 250 kJ/mol
reaction energy: +81 kJ/mol

reactant: C[O:1]C(F)C/[C:2](Cl)=[CH:3]/CCl
product: C[O+:1]1[C@H](F)C[C@H:2](Cl)[C-:3]1CCl
bonds: broken C3–H4; formed O1–C3, C2–H4
barrier: 314 kJ/mol
reaction energy: +271 kJ/mol

reactant: C[O:1][CH:2](F)[CH2:3]/C(Cl)=C/CCl
product: C[OH:1].F/[CH:2]=[CH:3]\C(Cl)=C\CCl
bonds: broken O1–C2, C3–H4; formed O1–H4
barrier: 321 kJ/mol
reaction energy: +117 kJ/mol

reactant: F[CH:3]([O:2][CH3:1])[CH2:4]/C(Cl)=[CH:5]/CCl
product: ClC[CH:5](C(Cl)=[CH2:4])[CH3:1].F[CH:3]=[O:2]
bonds: broken C1–O2, C3–C4; formed C1–C5
barrier: 330 kJ/mol
reaction energy: -8 kJ/mol

reactant: FC(C/[C:3](Cl)=[CH:4]/CCl)[O:2][CH3:1]
product: F[C@@H]1C[C@:3](Cl)([CH3:1])[C@H:4](CCl)[O:2]1
bonds: broken C1–O2; formed C1–C3, O2–C4
barrier: 436 kJ/mol
reaction energy: -86 kJ/mol